Isomers, calculated energies in kcal/mol (gas phase, electronic energies; best shapes found; machine-learned potential, ±0.6 kcal/mol)

CC(=O)CC(=N)Br < C/C(O)=C/C(=N)Br < C/C(O)=C\C(=N)Br
0.0, 7.0, 8.9

CC1CC(=N)[Si](C)(C)O1 < C[Si](C)(C)/C(N)=C\C=O < C[Si]1(C)CC(O)CC1=N < C[Si](C)(C)C(=N)CC=O < C[Si](C)(C)C(=N)/C=C/O < C[Si](C)(C)C1=CC(O)N1
0.0, 21.2, 25.8, 29.1, 33.4, 48.7

ClN1C=CCN1 < C=[NH+][N-]/C=C\Cl < Cl[C@@H]1[C@@H]2CNN12
0.0, 5.3, 15.3

C=C1C[C@@](C)(F)S[C@@H]1C < C=C1C[C@@](C)(F)C[C@@H]1S < C=C(F)CC(=C)C(C)S
0.0, 1.5, 20.9